Computed activation energies (gas phase, no zero-point energy; relative to separate molecules; closed-shell steps only; machine-learned potential)

C=CO[Si@@H](C)[C@H](C)OC
- C/C=[O+]\[Si-](C)C(C)OC: barrier 241 ± 3 kJ/mol  ([1,4] hydrogen shift)
- C=CO[SiH](C)C=C.CO: barrier 267 ± 3 kJ/mol  (loss of methanol)
- C=[SiH]C(C)OC.CC=O: barrier 279 ± 3 kJ/mol  (loss of acetaldehyde)
- C=C=O.COC(C)[SiH2]C: barrier 306 ± 3 kJ/mol  (loss of ketene)
- C=COC.C=CO[SiH2]C: barrier 353 ± 3 kJ/mol
C=COC.ClCC1C=CCC1
- COCCC1C=C(CCl)CC1: barrier 166 ± 3 kJ/mol  (addition)
- CO[C@@H](C)[C@H]1C=C(CCl)CC1: barrier 167 ± 3 kJ/mol  (addition)
- COCC[C@@H]1C=CC[C@@H]1CCl: barrier 178 ± 3 kJ/mol  (addition)
- C[OH+][CH-]CC1=CCCC1CCl: barrier 349 ± 3 kJ/mol  (addition)
- CO[C@@H]1C[C@H]2CC[C@H](C2)[C@@H]1Cl: barrier 379 ± 9 kJ/mol
- C=COC[C@@H]1CC[C@@H](CCl)C1: barrier 384 ± 3 kJ/mol  (addition)
BO.C=CC1C=CCC1
- C[C@@H](BO)[C@H]1C=CCC1: barrier 60 ± 3 kJ/mol  (addition)
- BO[C@@H]1CC[C@H](C=C)C1: barrier 205 ± 3 kJ/mol  (addition)
- BO[C@@H]1CCC[C@@H]1C=C: barrier 206 ± 3 kJ/mol  (addition)
- BO[C@@H](C)[C@H]1C=CCC1: barrier 220 ± 3 kJ/mol  (addition)
- BO[C@@H]1CCC[C@H]1C=C: barrier 229 ± 3 kJ/mol  (addition)
NC1=C(C(Cl)=C=O)S1
- [NH2+]=C1C(=O)C(Cl)=C1[S-]: barrier 30 ± 2 kJ/mol  ([1,4] shift of a group)